Easiest reactions found, calculated (gas phase, electronic energies; products apart; closed-shell steps only; machine-learned potential)

N=C(Cc1ccc(F)cc1)OCCF

| product | reaction energy (kcal/mol) | barrier (kcal/mol) | kind |
|---|---|---|---|
| N#CCc1ccc(F)cc1.OCCF | 12.5 ± 1.0 | 65.5 ± 1.0 |  |


CC(=N)OCC1CC1

| product | reaction energy (kcal/mol) | barrier (kcal/mol) | kind |
|---|---|---|---|
| C=C1CC1.CC(N)=O | 14.9 ± 0.6 | 64.1 ± 0.6 |  |
| CC#N.OCC1CC1 | 11.1 ± 0.6 | 64.8 ± 0.6 |  |
| C=C(C)COC(C)=N | -7.8 ± 0.6 | 70.9 ± 2.1 |  |
| C[C@]1(N)OC[C@H]2C[C@H]21 | -3.5 ± 0.6 | 89.4 ± 0.6 |  |
| C.N#COCC1CC1 | 24.4 ± 0.6 | 106.3 ± 0.6 | loss of methane |


CC(C)(C)COC(=N)C[N+](=O)[O-]

| product | reaction energy (kcal/mol) | barrier (kcal/mol) | kind |
|---|---|---|---|
| CC(C)(C)COC(=N)CON=O | -0.2 ± 0.8 | 68.5 ± 0.8 | [1,2] shift of a group |


N=C(Cc1ccc(N)cc1)OCc1cccs1

| product | reaction energy (kcal/mol) | barrier (kcal/mol) | kind |
|---|---|---|---|
| Cc1ccc(N)cc1.N#COCc1cccs1 | 28.5 ± 1.2 | 104.4 ± 1.2 |  |


CC(=O)OCC(=N)OCS(C)=O

| product | reaction energy (kcal/mol) | barrier (kcal/mol) | kind |
|---|---|---|---|
| [CH2-][S+](O)COC(=N)COC(C)=O | 27.7 ± 0.8 | 51.3 ± 0.8 | [1,3] hydrogen shift |
| [CH2-][S+]1COC(N)(COC(C)=O)O1 | 16.0 ± 0.8 | 53.1 ± 0.8 |  |
| CC(=O)O/C=C(\N)OCS(C)=O | 9.2 ± 0.8 | 55.8 ± 0.8 |  |
| C=C1OCC(N)(OCS(C)=O)O1 | 19.6 ± 0.8 | 66.9 ± 0.8 |  |


CS(=O)CC(=N)OCc1ccccc1

| product | reaction energy (kcal/mol) | barrier (kcal/mol) | kind |
|---|---|---|---|
| [CH2-][S+](O)CC(=N)OCc1ccccc1 | 28.9 ± 1.0 | 53.1 ± 1.0 | [1,3] hydrogen shift |
| C[S+]1[CH-]C(=N)OCC2(C=CC=CC2)O1 | 54.7 ± 1.0 | 85.5 ± 1.0 |  |